Lowest calculated barriers found (electronic energies, gas phase; products apart; from a machine-learned potential, ±0.6 kcal/mol)

# C[C@@H](O)[C@@H]1N=CCS1
1. C1=NCCS1.CC=O; Ea = 53.3 kcal/mol, ΔE 15.5 kcal/mol
2. C[C@H]1O[C@@H]2CS[C@H]1N2; Ea = 59.2 kcal/mol, ΔE 2.2 kcal/mol
3. C/C(O)=C/N=C\CS; Ea = 65.1 kcal/mol, ΔE 13.3 kcal/mol
4. CC(O)/C=N/CC=S; Ea = 66.6 kcal/mol, ΔE 23.7 kcal/mol
5. CC(O)/C=N/C=C\S; Ea = 67.4 kcal/mol, ΔE 17.3 kcal/mol
6. CC(O)/C=N\CC=S; Ea = 67.5 kcal/mol, ΔE 29.5 kcal/mol
7. C=CC1N=CCS1.O; Ea = 73.0 kcal/mol, ΔE 18.6 kcal/mol

# C=C=C(/C=C\O)C(C)(N)N
1. C=C/C(=C\C=O)C(C)(N)N; Ea = 22.8 kcal/mol, ΔE -14.9 kcal/mol
2. C=C1[C@@H](C=O)[C@@H]1C(C)(N)N; Ea = 63.8 kcal/mol, ΔE -0.6 kcal/mol

# COCOC1=CS1
1. COC1CC(=S)O1; Ea = 28.7 kcal/mol, ΔE -52.8 kcal/mol

# C=CSNC(=C)O
1. N=C(O)CCC=S; Ea = 17.1 kcal/mol, ΔE -23.1 kcal/mol
2. C=C=S.CC(=N)O; Ea = 38.6 kcal/mol, ΔE -1.0 kcal/mol
3. CC1CC(=O)NS1; Ea = 44.0 kcal/mol, ΔE -37.0 kcal/mol
4. C=CSNC(C)=O; Ea = 45.8 kcal/mol, ΔE -23.7 kcal/mol
5. C=CS/N=C(/C)O; Ea = 53.2 kcal/mol, ΔE -14.3 kcal/mol
6. C=C1NSC(C)O1; Ea = 58.6 kcal/mol, ΔE -5.4 kcal/mol